Calculated reactions (electronic energies, gas phase; relative to separate molecules; products apart, ions in contact; machine-learned potential)

N[CH:1]1C=C(O)[O:2][CH2:3][NH:4]1 → N/[CH:1]=C/C(O)=[O:2].[CH2:3]=[NH:4] (retro-[4+2] cycloaddition): broken C1-N4, O2-C3; Ea = 22.6 ± 0.6 kcal/mol, ΔE 2.6 ± 0.6 kcal/mol

NC1C=[C:1]([OH:2])[O:3]CN1 → NC(C=[C:1]=[O:2])NC[OH:3] (rearrangement): broken C1-O3, O2-H4; formed O3-H4; Ea = 53.4 ± 0.6 kcal/mol, ΔE 10.8 ± 0.6 kcal/mol

OC1=C[CH:2]([NH2:1])[NH:3]CO1 → OC1=C[CH:2]=[N:3]CO1.[NH3:1] (loss of ammonia): broken N1-C2, N3-H4; formed N1-H4; Ea = 53.6 ± 0.6 kcal/mol, ΔE 7.9 ± 0.6 kcal/mol

NC1NCOC([OH:2])=[CH:1]1 → NC1NCOC(=[O:2])[CH2:1]1 ([1,3] hydrogen shift): broken O2-H3; formed C1-H3; Ea = 54.3 ± 0.6 kcal/mol, ΔE -16.9 ± 0.6 kcal/mol

C1=C([OH:3])OCN[CH:2]1[NH2:1] → C1=[CH:2]NCOC1=[O:3].[NH3:1] (loss of ammonia): broken N1-C2, O3-H4; formed N1-H4; Ea = 56.3 ± 0.6 kcal/mol, ΔE -6.0 ± 0.6 kcal/mol

OC1=C[CH:2]([NH2:1])[NH:3]CO1 → O/C(=C/[CH:2]=[NH:1])OC[NH2:3] (rearrangement): broken N1-H4, C2-N3; formed N3-H4; Ea = 65.5 ± 0.6 kcal/mol, ΔE 10.3 ± 0.6 kcal/mol

---

CCOC1=N[C:1](F)(Cl)[O:2][CH2:3][S:4]1 → CCOC(/N=[C:1](/F)Cl)=[S:4].[O:2]=[CH2:3] (retro-[4+2] cycloaddition): broken C1-O2, C3-S4; Ea = 40.6 ± 0.8 kcal/mol, ΔE 31.4 ± 0.8 kcal/mol

FC1(Cl)OCSC([O:3][CH2:2][CH3:1])=[N:4]1 → FC1(Cl)OCSC(=[O:3])[NH:4]1.[CH2:1]=[CH2:2] (loss of ethylene): broken C1-H5, C2-O3; formed N4-H5; Ea = 47.5 ± 0.8 kcal/mol, ΔE 10.9 ± 0.8 kcal/mol

C[CH2:1][O:2]C1=[N:3]C(F)(Cl)OCS1 → C[CH2:1][N:3]1C(=[O:2])SCOC1(F)Cl ([1,3] shift of a group): broken C1-O2; formed C1-N3; Ea = 53.0 ± 0.8 kcal/mol, ΔE -12.8 ± 0.8 kcal/mol

CCOC1=N[C:1](F)([Cl:2])[O:3][CH2:4]S1 → CCO/C(=N/[C:1](F)=[O:3])S[CH2:4][Cl:2] (rearrangement): broken C1-Cl2, O3-C4; formed Cl2-C4; Ea = 64.2 ± 0.8 kcal/mol, ΔE -10.2 ± 0.8 kcal/mol

---

CCC[C:1](=O)[O:2]C.[N+](#[CH:3])[O-:4] → CCC[C:1](=O)[O:4]/N=[CH:3]\[O:2]C (two become one): broken C1-O2; formed C1-O4, O2-C3; Ea = 37.0 ± 0.7 kcal/mol, ΔE -21.3 ± 0.7 kcal/mol

CC[CH2:1]C(=O)OC.[O-][N+]#[CH:2] → CC/[CH:1]=C(\[O-])OC.O=[N+]=[CH2:2] (hydrogen transfer between molecules): broken C1-H3; formed H3-C2; Ea = 38.1 ± 2.1 kcal/mol, ΔE 37.1 ± 2.1 kcal/mol

---

C=C1BSC(N=[CH2:1])=[CH:2]O1 → C=C1BSC2=N[CH2:1][CH:2]2O1 (ring closure (ring of 4)): formed C1-C2; Ea = 37.2 ± 0.6 kcal/mol, ΔE 8.5 ± 0.7 kcal/mol

C=NC1=[CH:1][O:2][C:3](=C)[BH:4]S1 → C=NC1=[CH:1][C:3](=C)[O:2][BH:4]S1 (rearrangement): broken C1-O2, C3-B4; formed C1-C3, O2-B4; Ea = 68.5 ± 2.1 kcal/mol, ΔE -36.6 ± 0.6 kcal/mol

C=NC1=C[O:1][C:2](=C)BS1 → C=[N+]=C(C=[O:1])S[BH-]=[C:2]=C (ring opening): broken O1-C2; Ea = 70.2 ± 2.1 kcal/mol, ΔE 59.5 ± 2.1 kcal/mol

C=N[C:1]1=COC(=[CH2:2])BS1 → C=N[C:1]12C=[O+]C(=[BH-]S1)[CH2:2]2 (ring closure (ring of 5)): formed C1-C2; Ea = 86.2 ± 2.1 kcal/mol, ΔE 67.5 ± 2.1 kcal/mol

C=C1O[CH:2]=C(N=[CH2:1])S[BH:3]1 → C=C1O[CH:2]2/C(=N\[CH3:1])S[B:3]12 (rearrangement): broken B3-H4; formed C1-H4, C2-B3; Ea = 98.1 ± 0.7 kcal/mol, ΔE 40.1 ± 0.6 kcal/mol

---

C[C:1](OCCF)=[O:2].N#[CH:3] → C[C:1](OCCF)([OH:2])[C:3]#N (addition): broken C3-H4; formed C1-C3, O2-H4; Ea = 47.2 ± 0.6 kcal/mol, ΔE 2.5 ± 0.6 kcal/mol

FCCOC([CH3:1])=[O:2].[CH:3]#[N:4] → FCCOC(=[CH2:1])[O:2][CH:3]=[NH:4] (addition): broken C1-H5; formed O2-C3, H5-N4; Ea = 48.7 ± 0.6 kcal/mol, ΔE 21.4 ± 0.6 kcal/mol

CC(=[O:1])[O:2][CH2:3]CF.[CH:4]#[N:5] → CC([O:1]/[CH:4]=[N:5]\[CH2:3]CF)=[O:2] (two become one): broken O2-C3; formed O1-C4, C3-N5; Ea = 65.3 ± 0.6 kcal/mol, ΔE -8.7 ± 0.6 kcal/mol

CC(=O)OC[CH2:1][F:2].[CH:3]#[N:4] → CC(=O)OC[CH2:1]/[N:4]=[CH:3]\[F:2] (two become one): broken C1-F2; formed C1-N4, F2-C3; Ea = 75.3 ± 0.6 kcal/mol, ΔE -12.0 ± 0.6 kcal/mol

---

C[C:1](OCB(O)O)=[O:2].C[SH:3] → C[C:1](OCB(O)O)([OH:2])[S:3]C (addition): broken S3-H4; formed C1-S3, O2-H4; Ea = 43.9 ± 0.7 kcal/mol, ΔE 6.6 ± 0.7 kcal/mol

C[C:1](=O)[O:2]CB(O)O.C[SH:3] → C[C:1](=O)[S:3]C.OB(O)C[OH:2] (exchange): broken C1-O2, S3-H4; formed C1-S3, O2-H4; Ea = 45.1 ± 0.7 kcal/mol, ΔE 5.1 ± 0.7 kcal/mol

C[C:1](=O)[O:2]CB(O)O.S[CH3:3] → C[C:1](=O)[CH2:3]S.OB(O)C[OH:2] (exchange): broken C1-O2, C3-H4; formed C1-C3, O2-H4; Ea = 83.6 ± 0.7 kcal/mol, ΔE 13.0 ± 0.7 kcal/mol

C[SH:3].O=[C:2](OCB(O)O)[CH3:1] → C[S:3][C:2](=O)OCB(O)O.[CH4:1] (exchange): broken C1-C2, S3-H4; formed C1-H4, C2-S3; Ea = 87.2 ± 0.7 kcal/mol, ΔE -2.7 ± 0.7 kcal/mol

---

CC(C)(N)C(/C=C\[OH:1])=[N:2]/CCl → CC(C)(N)/C(=C/C=[O:1])[NH:2]CCl ([1,5] hydrogen shift): broken O1-H3; formed N2-H3; Ea = 34.7 ± 0.8 kcal/mol, ΔE -5.1 ± 0.8 kcal/mol

---

[SiH3]c1c[cH:1]c([CH2:2][CH2:3][OH:4])o1 → [CH2:3]=[O:4].[SiH3]C1=C[CH2:1]C(=[CH2:2])O1 (loss of formaldehyde): broken C2-C3, O4-H5; formed C1-H5; Ea = 52.6 ± 0.6 kcal/mol, ΔE 38.2 ± 0.6 kcal/mol

OCC[c:1]1ccc([SiH3:2])o1 → OCC[CH:1]1C=CC(=[SiH2:2])O1 ([1,5] hydrogen shift): broken Si2-H3; formed C1-H3; Ea = 75.8 ± 0.7 kcal/mol, ΔE 35.9 ± 0.6 kcal/mol

OCCc1cc[c:1]([SiH3:3])[o:2]1 → OCCC1=CC=[CH:1][SiH2:3][O:2]1 (rearrangement): broken C1-O2, Si3-H4; formed C1-H4, O2-Si3; Ea = 81.9 ± 0.7 kcal/mol, ΔE -25.1 ± 0.6 kcal/mol

[SiH3]c1c[cH:1][c:2](CC[OH:3])o1 → [SiH3]C1=C[C@@H:1]2[C@H:2](CC[O:3]2)O1 (rearrangement): broken O3-H4; formed C1-O3, C2-H4; Ea = 82.6 ± 2.1 kcal/mol, ΔE 32.9 ± 0.6 kcal/mol

OC[CH2:3][c:2]1ccc([SiH3])[o:1]1 → OC[CH:3]=[C:2]=C/C=C(/[SiH3])[OH:1] (rearrangement): broken O1-C2, C3-H4; formed O1-H4; Ea = 89.2 ± 0.6 kcal/mol, ΔE 39.8 ± 0.7 kcal/mol

[SiH3][c:2]1oc(CC[OH:3])c[cH:1]1 → [SiH3][C:2]12OC(=C[CH2:1]1)CC[O:3]2 (rearrangement): broken O3-H4; formed C1-H4, C2-O3; Ea = 95.5 ± 0.6 kcal/mol, ΔE 44.2 ± 0.7 kcal/mol